Easiest reactions found, calculated (gas phase, electronic energies; products apart; machine-learned potential)

reaction, barrier, reaction energy (kcal/mol)
COC1=NC(F)CC1 -> COC1(F)CCC=N1 | 50.9 ± 0.6 | 4.4 ± 0.6
COC1=NC(F)CC1 -> COC1=CCC=N1.F | 54.4 ± 0.6 | 23.6 ± 0.6
COC1=NC(F)CC1 -> COC1=NC=CC1.F | 56.4 ± 0.6 | 16.7 ± 0.6
COC1=NC(F)CC1 -> CN1C(=O)CCC1F | 57.4 ± 0.6 | -21.1 ± 0.6
COC1=NC(F)CC1 -> COC1=CCC(F)N1 | 91.9 ± 0.6 | 11.9 ± 0.6
COC1=NC(F)CC1 -> C=C(/N=C(\C)F)OC | 102.7 ± 2.1 | 21.7 ± 0.6